Isomers, calculated energies in kJ/mol (gas phase, electronic energies; best shapes found; machine-learned potential, ±3 kJ/mol)

| isomer | energy |
|---|---|
| N=C=CC(=O)OCO | 0 |
| NC#CC(=O)OCO | 69 |
| N=C=C=C(O)OCO | 157 |

---

| isomer | energy |
|---|---|
| F/C=C1\CSCCC1(F)S | 0 |
| C[C@@H]1SC/C(=C\F)[C@]1(F)S | 8 |
| C=C[C@@](F)(S)[C@@]1(CF)CS1 | 78 |
| C=CC(F)(S)/C(=C/F)CS | 96 |
| CC1[SH+]C/C(=C\F)C1(F)[S-] | 194 |

---

| isomer | energy |
|---|---|
| C/C(Cl)=C\C(C=O)C=S | 0 |
| C[C@@]1(Cl)[C@@H](C=O)[C@@H]1C=S | 8 |
| CC1(Cl)C=C(/C=C\S)O1 | 46 |
| C[C@@]1(Cl)O[C@H]2[C@H](C=S)[C@H]21 | 95 |
| C[C@]1(Cl)C[C@@H](C=S)[C]O1 | 151 |

---

| isomer | energy |
|---|---|
| C=C=[NH+][Si](C)(C)C | 0 |
| CC[Si](C)(C)C#[NH+] | 13 |
| C[Si](C)(C)CC#[NH+] | 14 |
| C[Si](C)(C)C=C=[NH2+] | 49 |